Computed reactions, easiest found (gas phase, electronic energies; reactants and products apart; closed-shell steps only; from a machine-learned potential)

From CC(C)(C)C(Br)CS
- Br.CC(C)(C)/C=C/S: Ea = 51 ± 1 kcal/mol, reaction energy 20 ± 1 kcal/mol
- Br.CC(C)(C)CC=S: Ea = 58 ± 1 kcal/mol, reaction energy 19 ± 1 kcal/mol
- CC(CS)C(C)(C)Br: Ea = 59 ± 1 kcal/mol, reaction energy 0 ± 1 kcal/mol
- C=C(Br)C(C)(C)C.S: Ea = 75 ± 1 kcal/mol, reaction energy 21 ± 1 kcal/mol
- C=S.CC(C)(C)CBr: Ea = 84 ± 1 kcal/mol, reaction energy 27 ± 1 kcal/mol

From CCC1=CCC(N)(CO)C1
- C=C(CC)CCC(=N)CO: Ea = 73 ± 1 kcal/mol, reaction energy 13 ± 1 kcal/mol
- C=O.CCC1=CCC(N)C1: Ea = 97 ± 1 kcal/mol, reaction energy 25 ± 1 kcal/mol

From C/C=C(\C)N=N.CC(F)N(N)O
- C/C(=N/N)[C@H](C)[C@](C)(F)N(N)O: Ea = 56 ± 2 kcal/mol, reaction energy -26 ± 1 kcal/mol

From C#CC(/C(=C\[SiH3])OC)=C(/C)N
- C=C=C(C(C)=N)/C(=C\[SiH3])OC: Ea = 45 ± 1 kcal/mol, reaction energy 1 ± 1 kcal/mol
- C=C=C1C(OC)=C[SiH2]C1(C)N: Ea = 51 ± 1 kcal/mol, reaction energy -14 ± 1 kcal/mol
- COC1=C[SiH2]C=C=C1C(C)N: Ea = 56 ± 1 kcal/mol, reaction energy -1 ± 1 kcal/mol

From C[C@H]1C=C[C@]2(CS)CC(N)=C12
- C=C(N)C1=C(CS)C=CC1C: Ea = 26 ± 1 kcal/mol, reaction energy -22 ± 1 kcal/mol
- C[C@H]1C[C@H]2[C@]3(CS)CC(=N)[C@]123: Ea = 72 ± 1 kcal/mol, reaction energy 19 ± 1 kcal/mol
- C[C@H]1C=C[C@@](C)(CS)C1=C=N: Ea = 93 ± 1 kcal/mol, reaction energy -11 ± 1 kcal/mol

From CC([SiH3])[SiH2]N(O)C/C=C1/CO1
- C[C@H]([SiH3])[SiH2]N(O)C[C@@H]1CC1=O: Ea = 31 ± 2 kcal/mol, reaction energy -9 ± 1 kcal/mol
- C=CC1CO1.CC([SiH3])/[SiH]=N\O: Ea = 68 ± 1 kcal/mol, reaction energy 32 ± 1 kcal/mol

From CC1=C(C(=N)S)SC1C
- CC1=C(C(N)=S)SC1C: Ea = 26 ± 1 kcal/mol, reaction energy -12 ± 1 kcal/mol
- C/C=C(\C)C(=S)C(=N)S: Ea = 27 ± 1 kcal/mol, reaction energy 1 ± 1 kcal/mol
- C=C1/C(=C(\N)S)SC1C: Ea = 45 ± 1 kcal/mol, reaction energy 5 ± 1 kcal/mol
- C=C(CC)C(=S)C(=N)S: Ea = 80 ± 1 kcal/mol, reaction energy 5 ± 1 kcal/mol
- CC1=C(C)/C(=C(/N)S)S1: Ea = 85 ± 1 kcal/mol, reaction energy 3 ± 1 kcal/mol
- C=CC(C)C(=S)C(=N)S: Ea = 91 ± 1 kcal/mol, reaction energy 7 ± 1 kcal/mol

From C=C(C)C/N=C(\C)CC
- C=C=C.C=NC(C)CC: Ea = 74 ± 1 kcal/mol, reaction energy 41 ± 1 kcal/mol
- CCC1=NCC(C)(C)C1: Ea = 84 ± 1 kcal/mol, reaction energy -22 ± 1 kcal/mol

From C=C(C)C(=O)Cl.ONC/N=C/F
- C[C@H](C[C@@H](F)/N=C/NO)C(=O)Cl: Ea = 32 ± 1 kcal/mol, reaction energy -30 ± 1 kcal/mol
- C=C(C)C(O)(Cl)N(O)C/N=C/F: Ea = 35 ± 1 kcal/mol, reaction energy 0 ± 1 kcal/mol
- C=C(C)C(O)(Cl)ONC/N=C/F: Ea = 44 ± 1 kcal/mol, reaction energy -7 ± 1 kcal/mol
- C=C(C)[C@](O)(Cl)[C@H](F)/N=C/NO: Ea = 48 ± 1 kcal/mol, reaction energy -12 ± 1 kcal/mol

From CC1=C(Cl)SC1.FC1C=N1
- C=C1CS[C@]1(Cl)[C@@H]1N[C@H]1F: Ea = 28 ± 1 kcal/mol, reaction energy -28 ± 1 kcal/mol
- CC1=CS[C@]1(Cl)[C@H]1N[C@@H]1F: Ea = 28 ± 1 kcal/mol, reaction energy -31 ± 1 kcal/mol
- CC1=CS[C@]1(Cl)[C@@H]1N[C@H]1F: Ea = 30 ± 1 kcal/mol, reaction energy -29 ± 1 kcal/mol
- C=C1CS[C@]1(Cl)N1C[C@H]1F: Ea = 36 ± 1 kcal/mol, reaction energy -23 ± 1 kcal/mol
- C=C1CS[C@]1(Cl)N1C[C@@H]1F: Ea = 38 ± 1 kcal/mol, reaction energy -25 ± 1 kcal/mol
- CC1=CS[C@]1(Cl)N1C[C@H]1F: Ea = 47 ± 1 kcal/mol, reaction energy -26 ± 1 kcal/mol

From C=C1CN[Si]1(O)C=O
- C=C1C[NH2+][Si]1([O-])C=O: Ea = 43 ± 1 kcal/mol, reaction energy 16 ± 1 kcal/mol
- C=CCN[Si](=O)C=O: Ea = 59 ± 1 kcal/mol, reaction energy 12 ± 1 kcal/mol
- C=C(C=N)[Si]1(O)CO1: Ea = 62 ± 1 kcal/mol, reaction energy -1 ± 1 kcal/mol
- C=C=C.N=[Si](O)C=O: Ea = 63 ± 1 kcal/mol, reaction energy 55 ± 1 kcal/mol
- C[C@]12CN1[Si@]2(O)C=O: Ea = 92 ± 1 kcal/mol, reaction energy 34 ± 1 kcal/mol

From O=C(NO)C(F)=S
- [O-]/C(=N\O)C(F)=[SH+]: Ea = 36 ± 1 kcal/mol, reaction energy 32 ± 2 kcal/mol
- O/N=C(/O)C(F)=S: Ea = 50 ± 1 kcal/mol, reaction energy 10 ± 1 kcal/mol
- O=C1NOC1(F)S: Ea = 52 ± 1 kcal/mol, reaction energy 14 ± 1 kcal/mol
- O=C(N[O-])C(F)=[SH+]: Ea = 55 ± 2 kcal/mol, reaction energy 35 ± 2 kcal/mol
- FC=S.O=C=NO: Ea = 79 ± 1 kcal/mol, reaction energy 27 ± 1 kcal/mol